Computed activation energies (gas phase, no zero-point energy; relative to separate molecules; closed-shell steps only; machine-learned potential)

reactant: O[C@@:1]12C[CH2:2][C@@H:3]1[O:4]2
product: O[C:1]1([CH:3]=[O:4])C[CH2:2]1
bonds: broken C1–O4, C2–C3; formed C1–C2
barrier: 134 ± 1 kJ/mol

reactant: O[C@@:1]12[C@@H](C[CH2:2]1)[O:3]2
product: O[C:1]1=[CH:2]CC1[OH:3]
bonds: broken C1–O3, C2–H4; formed O3–H4
barrier: 235 ± 1 kJ/mol

reactant: O[C@]12C[CH2:1][C@H:2]1[O:3]2
product: OC1([OH:3])C[CH:1]=[CH:2]1
bonds: broken C1–H4, C2–O3; formed O3–H4
barrier: 266 ± 1 kJ/mol

reactant: C1C[C@@H:3]2O[C@:2]12[OH:1]
product: C1C[CH2:3]O[C:2]1=[O:1]
bonds: broken O1–H4, C2–C3; formed C3–H4
barrier: 276 ± 1 kJ/mol

reactant: C1[C@@H]2O[C@:2]2([OH:1])[CH2:3]1
product: C(C1O[C:2]1=[O:1])[CH3:3]
bonds: broken O1–H4, C2–C3; formed C3–H4
barrier: 303 ± 1 kJ/mol


reactant: C=[N+]=[N:1][C:2](C)(C)[CH3:3]
product: C=N[N+:1](=[C:2](C)C)[CH3:3]
bonds: broken C2–C3; formed N1–C3
barrier: 140 ± 2 kJ/mol

reactant: C=[N+]=[N:1][C:3](C)(C)[CH3:2]
product: C=[N+]=[N:1][CH2:2][CH:3](C)C
bonds: broken N1–C3, C2–H4; formed N1–C2, C3–H4
barrier: 160 ± 2 kJ/mol

reactant: C=[N+]=[N:1]C(C)(C)[CH3:2]
product: C=N[NH+:1]1C(C)(C)[CH2:2]1
bonds: broken C2–H3; formed N1–C2, N1–H3
barrier: 191 ± 2 kJ/mol

reactant: CC(C)(C)[N:2]=[N+]=[CH2:1]
product: CC(C)(C)[NH+:2]1N=[CH:1]1
bonds: broken C1–H3; formed C1–N2, N2–H3
barrier: 337 ± 2 kJ/mol


reactant: CON(C)[CH:2]=[CH2:1].OCO[C:4]#C[NH2:3]
product: CON(C)[CH:2]([CH3:1])[C:4](=C=[NH:3])OCO
bonds: broken N3–H5; formed C1–H5, C2–C4
barrier: 87 ± 4 kJ/mol

reactant: CON(C)[CH:2]=[CH2:1].NC#COC[OH:3]
product: CON(C)[CH2:2][CH2:1][O:3]COC#CN
bonds: broken O3–H4; formed C1–O3, C2–H4
barrier: 246 ± 4 kJ/mol


reactant: C[C:1](/C=N/O)([OH:2])[OH:3]
product: C[C:1](/C=N/O)=[O:2].[OH2:3]
bonds: broken C1–O3, O2–H4; formed O3–H4
barrier: 186 ± 2 kJ/mol

reactant: C[C:1](O)([OH:2])/[CH:3]=[N:4]/O
product: C[C:1](O)=[O:2].O[NH:4][CH:3]
bonds: broken C1–C3, O2–H5; formed N4–H5
barrier: 188 ± 2 kJ/mol

reactant: CC(O)(O)/[CH:1]=[N:2]/[OH:3]
product: CC(O)(O)[C:1]#[N:2].[OH2:3]
bonds: broken C1–H4, N2–O3; formed O3–H4
barrier: 262 ± 2 kJ/mol

reactant: O/N=C/[C:2](O)([CH3:1])[OH:3]
product: O/N=C/[C:2](O)=[CH2:1].[OH2:3]
bonds: broken C1–H4, C2–O3; formed O3–H4
barrier: 270 ± 2 kJ/mol

reactant: C[C:1](O)([OH:2])/[CH:3]=N/O
product: C[C:1](O)=[C:3]=NO.[OH2:2]
bonds: broken C1–O2, C3–H4; formed O2–H4
barrier: 325 ± 2 kJ/mol


reactant: C[CH2:1][O:2]/C(N)=[CH:3]\N
product: C[CH2:1][CH:3](N)C(N)=[O:2]
bonds: broken C1–O2; formed C1–C3
barrier: 182 ± 9 kJ/mol

reactant: CC[O:1]/[C:2](=C\N)[NH2:3]
product: CC[OH:1].NC=[C:2]=[NH:3]
bonds: broken O1–C2, N3–H4; formed O1–H4
barrier: 251 ± 2 kJ/mol


reactant: CC1CC/C(=[N:4]\C)[O:3][C:2]1=[CH2:1]
product: CC(CCC(=[O:3])[NH:4]C)[C:2]#[CH:1]
bonds: broken C1–H5, C2–O3; formed N4–H5
barrier: 282 ± 3 kJ/mol

reactant: C=[C:1]1[O:2]/C(=N/C)CC[CH:3]1C
product: C=[C:1]=[C:3](C)CC/C(=N\C)[OH:2]
bonds: broken C1–O2, C3–H4; formed O2–H4
barrier: 364 ± 3 kJ/mol

reactant: C=C1O/C(=N/[CH3:1])[CH2:2][CH2:3]C1C
product: C=C(OC(N=[CH2:1])=[CH2:2])C(C)[CH3:3]
bonds: broken C1–H4, C2–C3; formed C3–H4
barrier: 391 ± 3 kJ/mol


reactant: CC[C:1](=C=[N:2][S:3][CH2:4]S)PN
product: CC[CH:1](C#[N:2])PN.S[CH:4]=[S:3]
bonds: broken N2–S3, C4–H5; formed C1–H5
barrier: 116 ± 3 kJ/mol

reactant: CCC(=[C:1]=NSCS)[PH:2]N
product: CCC(/[CH:1]=N/SCS)=[P:2]\N
bonds: broken P2–H3; formed C1–H3
barrier: 135 ± 3 kJ/mol

reactant: CCC(PN)=[C:1]=[N:2]SC[SH:3]
product: CC/C(PN)=[C:1]1/[NH:2]SC[S:3]1
bonds: broken S3–H4; formed C1–S3, N2–H4
barrier: 172 ± 3 kJ/mol

reactant: CCC(=C=N[S:1][CH2:2][SH:3])PN
product: CCC(=C=N[SH:1])PN.[CH2:2]=[S:3]
bonds: broken S1–C2, S3–H4; formed S1–H4
barrier: 212 ± 3 kJ/mol


reactant: CC[C:1]1(C(C)=N)[CH2:2][NH:3][O:4]1
product: CC[C:1](C(C)=N)=[O:4].[CH2:2]=[NH:3]
bonds: broken C1–C2, N3–O4
barrier: 175 ± 9 kJ/mol

reactant: CC([C:3]1([CH2:2][CH3:1])CNO1)=[NH:4]
product: C/C(=[C:3]1/CNO1)[NH2:4].[CH2:1]=[CH2:2]
bonds: broken C1–H5, C2–C3; formed N4–H5
barrier: 251 ± 3 kJ/mol

reactant: CCC1(C(C)=N)[CH2:1]N[O:2]1
product: CCC1(C(C)=N)[CH-:1]N[OH+:2]1
bonds: broken C1–H3; formed O2–H3
barrier: 397 ± 3 kJ/mol


reactant: C[CH:1](O)[S:2][O:3]/C=[C:4](/N)CBr
product: C[C:1](O)=[S:2].N[CH:4](C=[O:3])CBr
bonds: broken C1–H5, S2–O3; formed C4–H5
barrier: 104 ± 3 kJ/mol

reactant: CC(SO/[CH:2]=[C:3](/N)CBr)[OH:1]
product: C[C@H]1SO[CH2:2][C@:3](N)(CBr)[O:1]1
bonds: broken O1–H4; formed O1–C3, C2–H4
barrier: 191 ± 3 kJ/mol


reactant: F[C:1]#C/N=C1\[CH2:2][NH:3]1
product: F[C:1]1=C=NC(=[NH:3])[CH2:2]1
bonds: broken C2–N3; formed C1–C2
barrier: 165 ± 2 kJ/mol

reactant: FC#C/[N:1]=C1\C[NH:2]1
product: FC#C[NH:1]C1=[N:2]C1
bonds: broken N2–H3; formed N1–H3
barrier: 296 ± 2 kJ/mol


reactant: NC[C@@]1(F)[O:1][C@H:2]1[OH:3]
product: NCC(F)([OH:1])[CH:2]=[O:3]
bonds: broken O1–C2, O3–H4; formed O1–H4
barrier: 137 ± 2 kJ/mol


reactant: CO/C(=N/C#[C:3]CO)[CH2:1][Cl:2]
product: COC(N=C=[C:3](CO)[Cl:2])=[CH2:1]
bonds: broken C1–Cl2; formed Cl2–C3
barrier: 233 ± 3 kJ/mol

reactant: OCC#C/[N:3]=C(\CCl)[O:2][CH3:1]
product: OCC#C[N:3](C(CCl)=[O:2])[CH3:1]
bonds: broken C1–O2; formed C1–N3
barrier: 236 ± 3 kJ/mol

reactant: CO/[C:1](CCl)=N/C#C[CH2:2][OH:3]
product: CO[C:1](CCl)(N=C=C=[CH2:2])[OH:3]
bonds: broken C2–O3; formed C1–O3
barrier: 330 ± 3 kJ/mol

reactant: CO/C(CCl)=N/C#[C:1][CH2:2][OH:3]
product: CO/C(CCl)=N/C#[CH:1].[CH2:2]=[O:3]
bonds: broken C1–C2, O3–H4; formed C1–H4
barrier: 333 ± 3 kJ/mol

reactant: CO/C(CCl)=N/[C:1]#[C:2]C[OH:3]
product: CO/C(CCl)=N/[CH:1]=[C:2]1\C[O:3]1
bonds: broken O3–H4; formed C1–H4, C2–O3
barrier: 345 ± 3 kJ/mol